[1,4] hydrogen shift, calculated barrier and reaction energy (gas phase, electronic energies; machine-learned potential)

(barrier, reaction energy; kcal/mol)
CC(C)([OH2+])C#N → CC(C)(O)C#[NH+]: 39.8 ± 0.4, -13.3 ± 0.4
CO/C(C[OH+]C)=N/O → COC/C(=N\O)[OH+]C: 12.4 ± 0.6, +10.6 ± 0.6
CO/C(C[OH+]C)=N/O → COC/C(=[NH+]\O)OC: 35.9 ± 0.6, -14.0 ± 0.6
N=C1CCCOC1(S)N=S → [NH-]C1=CCCOC1(S)[NH+]=S: 42.3 ± 2.1, +13.2 ± 2.1
C=C=C/N=C/N → C=C/C=N\[C]N: 39.2 ± 0.4, +10.7 ± 0.4
CNC/C=C/N=C/N → CNCC/C=N\[C]N: 50.5 ± 0.6, +27.1 ± 0.6
COC(=O)C(C)(C)[OH2+] → C[OH+]C(=O)C(C)(C)O: 13.6 ± 0.3, +11.8 ± 0.3
OC[CH+]c1ccc(F)cc1 → [OH+]=C/C=C1/C=CC(F)=CC1: 42.3 ± 0.8, +5.4 ± 0.7
CC(C)([OH2+])c1ccccc1 → CC(C)(O)C1=C[CH+]C=CC1: 24.0 ± 0.4, +8.7 ± 0.4
COCC(C)(C)[OH2+] → C[OH+]CC(C)(C)O: 0.8 ± 0.3, -1.7 ± 0.3